Isomers by computed energy, kJ/mol (gas phase, no zero-point energy; best shapes found; ±2 kJ/mol)

OC1=C(F)SCC1 < OC1(C(F)=S)CC1 < CCSC(F)=C=O < O[C@H]1[C@H]2CS[C@@]12F
0, 47, 75, 111

---

CC(=N)N(C)C(C)O < C=C(N)N(C)C(C)O < C=C([NH-])[NH+](C)C(C)O
0, 41, 168